Computed reactions, easiest found (electronic energies, gas phase; reactants and products apart; closed-shell steps only)

Start: C=P(C)(C)C.CF
  CCP(C)(C)(C)F   barrier 209 ± 2 kJ/mol, energy change -204 ± 2 kJ/mol
  C=P(C)(C)CC.F   barrier 370 ± 2 kJ/mol, energy change -53 ± 2 kJ/mol

---

Start: O=C(O)/C=C1/CC=CC(=O)O1
  O=C1/C=C(/O)OC(=O)/C=C\C1   barrier 201 ± 2 kJ/mol, energy change 76 ± 2 kJ/mol
  C=CC=C=O.O=C=CC(=O)O   barrier 223 ± 2 kJ/mol, energy change 170 ± 2 kJ/mol
  O=C=C[C@@H]1CC(=O)[C@@H]1C(=O)O   barrier 230 ± 2 kJ/mol, energy change 96 ± 2 kJ/mol
  C=C1CC=CC(=O)O1.O=C=O   barrier 276 ± 2 kJ/mol, energy change -24 ± 2 kJ/mol
  O=C1O[C@@]23C=C(O)O[C@@H]1[C@H]2C3   barrier 276 ± 2 kJ/mol, energy change 234 ± 2 kJ/mol
  O=C1C=C2CCC(O1)C(=O)O2   barrier 418 ± 2 kJ/mol, energy change 143 ± 2 kJ/mol

---

Start: CO[C]C(=N)N.OCC1NC1=S
  CO[C@@]1(C(=N)N)S[C@]12N[C@H]2CO   barrier -14 ± 4 kJ/mol, energy change -292 ± 4 kJ/mol

---

Start: O.O=[N+]([O-])CF
  O.[O-]/[N+](O)=C/F   barrier 188 ± 2 kJ/mol, energy change 76 ± 2 kJ/mol
  [O-][N+](O)(O)CF   barrier 211 ± 2 kJ/mol, energy change 143 ± 2 kJ/mol
  O=NO.OCF   barrier 250 ± 2 kJ/mol, energy change -6 ± 2 kJ/mol

---

Start: C#N.FCc1ccncc1
  FCC1=C[C@H]2N=C[C@@H]1C=N2   barrier 164 ± 3 kJ/mol, energy change 61 ± 3 kJ/mol
  FCC1=C[C@@H]2C=N[C@H]1C=N2   barrier 169 ± 3 kJ/mol, energy change 63 ± 3 kJ/mol
  N=CC1C=NC=C/C1=C\F   barrier 208 ± 3 kJ/mol, energy change 85 ± 3 kJ/mol
  N=CC1C=NC=C/C1=C/F   barrier 210 ± 3 kJ/mol, energy change 85 ± 3 kJ/mol
  N#CC1C=C(CF)CC=N1   barrier 214 ± 3 kJ/mol, energy change 26 ± 3 kJ/mol
  N#CC1C=NCC=C1CF   barrier 218 ± 3 kJ/mol, energy change 24 ± 3 kJ/mol
  FCC12C=CN(C=C1)C=N2   barrier 226 ± 3 kJ/mol, energy change 149 ± 3 kJ/mol
  C=NC1C=NC=C/C1=C\F   barrier 237 ± 3 kJ/mol, energy change 119 ± 3 kJ/mol
  C=NC1C=NC=C/C1=C/F   barrier 240 ± 3 kJ/mol, energy change 118 ± 3 kJ/mol

---

Start: CC(CO)CCN(C)N
  C=NCCC(C)CO.N   barrier 309 ± 3 kJ/mol, energy change -52 ± 3 kJ/mol
  C/N=C/CC(C)CO.N   barrier 320 ± 3 kJ/mol, energy change -65 ± 3 kJ/mol
  C=O.CCCCN(C)N   barrier 390 ± 3 kJ/mol, energy change 79 ± 3 kJ/mol